Calculated reactions, lowest barriers found (gas phase, no zero-point energy; reactants and products apart; ±3 kJ/mol)

Reactant: CCB/C(C=O)=C(\F)ON
Product: CCB/C(=C/O)C1(F)NO1
Reaction energy: -1 kJ/mol
Barrier: 93 kJ/mol

Reactant: CCB/C(C=O)=C(\F)ON
Product: CCBC1=C(F)ONC1O
Reaction energy: -30 kJ/mol
Barrier: 163 kJ/mol

Reactant: C#[N+][O-].OCC(F)F
Product: O/N=C\OCC(F)F
Reaction energy: -106 kJ/mol
Barrier: 121 kJ/mol

Reactant: C#[N+][O-].OCC(F)F
Product: C#N.[O-][OH+]CC(F)F
Reaction energy: 223 kJ/mol
Barrier: 274 kJ/mol